Calculated reactions (gas phase, no zero-point energy)

CC(=O)/C=C/C(N)N
- CC1=CCC(N)(N)O1: barrier 48.1 ± 0.6 kcal/mol
- CC1=CC(C(N)N)O1: barrier 52.6 ± 0.6 kcal/mol  (ring closure (ring of 4))
- CC(=O)/C=C/C=N.N: barrier 57.7 ± 0.6 kcal/mol  (loss of ammonia)
- C=C(O)/C=C/C(N)N: barrier 68.8 ± 0.6 kcal/mol  ([1,3] hydrogen shift)
- CC(O)=C=CC(N)N: barrier 69.7 ± 0.6 kcal/mol  ([1,3] hydrogen shift)
- NC(N)CC1CC1=O: barrier 78.0 ± 2.1 kcal/mol